Isomers by computed energy, kJ/mol (electronic energies, gas phase; best shapes found)

C=C[C@@H]1CN[Si@H](C)O1  0
C=N[SiH](C)O/C=C\C  53 ± 2
CC1CN=[Si](C)OC1  59 ± 2
C=N[Si-](C)/[O+]=C/CC  262 ± 9

CO/N=C(\CF)CNC(N)=O  0
CO/N=C1/CNC(N)(F)OC1  51 ± 3
C=C1CNC(N)(F)ON1OC  222 ± 3

ClC1=C(Br)CCC1  0
C=C(Cl)CC(=C)Br  73 ± 2
C=C1CCC1(Cl)Br  98 ± 2
Cl[C@@]12CC[C@]1(Br)C2  126 ± 2
ClC1(Br)CC12CC2  176 ± 2

O=C1CCC=CN1  0
OC1=NC=CCC1  49 ± 2
CC/C=C\N=C=O  60 ± 2
OC1=CCCC=N1  87 ± 2
OC1CC=CC=N1  99 ± 2
O[C@@H]1N=C[C@@H]2C[C@@H]21  145 ± 2
C=C/C=N\C(=C)O  175 ± 2

CC(C=S)C(=S)C#N  0
N=C1CC(C=S)C1=S  64 ± 2
S=C=C1CC=CSN1  67 ± 2

OCCC1=C[CH+]C=CC1CO  0
OCCC1=CC(CO)C=C[CH+]1  16 ± 2
OCCC1=CCC=CC1C=[OH+]  40 ± 2
OCC[C@@]12C=CC[CH+][C@@H]1CO2  197 ± 2